Calculated reactions, lowest barriers found (gas phase, no zero-point energy; products apart; closed-shell steps only)

C=CC(=O)COCC

| product | reaction energy (kJ/mol) | barrier (kJ/mol) |
|---|---|---|
| C=CC(=C)O.CC=O | +42 ± 1 | 245 ± 1 |
| C[C@H]1OCC(=O)[C@@H]1C | -96 ± 1 | 271 ± 8 |
| C=C/C(O)=C\OCC | +36 ± 1 | 280 ± 1 |
| C=C=C(O)COCC | +103 ± 1 | 307 ± 1 |